Calculated reaction energies (electronic energies, gas phase; products apart; closed-shell steps only)

From C=N[C@]12O[C@@]1(C)COC2=C=S

| product | reaction energy (kcal/mol) |
|---|---|
| CC12COC#CSC/N=C/1O2 | 26.9 ± 0.8 |
| C=C1COC(=C=S)/C(=N/C)O1 | -8.5 ± 0.8 |
| C[C@]12CO[C@@]34S[C@@H]3C=N[C@]14O2 | -10.7 ± 0.8 |
| C=NC(=O)C(=C=S)O/C=C/C | -8.8 ± 0.8 |
| C=NC1(O)C(=C)COC1=C=S | -2.9 ± 0.8 |


From CCC(=O)SC(=O)Cl

| product | reaction energy (kcal/mol) |
|---|---|
| CCC(=S)OC(=O)Cl | 9.7 ± 0.6 |
| CC=C=O.OC(=S)Cl | 36.2 ± 0.6 |
| CCC(=O)SCl.[C-]#[O+] | 9.7 ± 0.6 |
| C/C=C(/O)SC(=O)Cl | 10.4 ± 0.6 |


From COCC(C)(O)Br

| product | reaction energy (kcal/mol) |
|---|---|
| Br.C=C(O)COC | 22.2 ± 0.5 |
| Br.COCC(C)=O | 12.6 ± 0.6 |
| COCC(O)CBr | 5.4 ± 0.5 |
| C=C(Br)COC.O | 21.4 ± 0.5 |
| CO/C=C(/C)Br.O | 17.9 ± 0.5 |


From C=C1CON(O)C(C)C1

| product | reaction energy (kcal/mol) |
|---|---|
| C=C(CO)CC(C)N=O | -8.7 ± 0.6 |
| C=C(CCC)CON=O | -3.6 ± 0.7 |


From ClCOc1cnn[nH]1

| product | reaction energy (kcal/mol) |
|---|---|
| ClCOc1cn[nH]n1 | -7.2 ± 0.6 |
| ClCOC1C=NN=N1 | 24.7 ± 0.6 |
| O=C1NN=NC1CCl | -10.1 ± 0.6 |
| ClC[OH+]c1cnn[n-]1 | 63.9 ± 0.6 |
| C=O.Clc1cnn[nH]1 | 14.6 ± 0.6 |
| Cl[C@H]1O[C@@]12C=NNN2 | 33.4 ± 0.6 |


From C[C@H]1O[C@H](Cl)[C@@](N)(O)O1

| product | reaction energy (kcal/mol) |
|---|---|
| C[C@H](O)O[C@H](Cl)C(N)=O | -6.2 ± 0.6 |
| C[C@@H]1OC(=O)[C@@H](Cl)O1.N | 3.1 ± 0.6 |
| C[C@H]1O[C@@H](O)[C@](N)(Cl)O1 | 1.0 ± 0.6 |
| C[C@@H]1OC(=N)[C@@H](Cl)O1.O | 11.9 ± 0.7 |
| C[C@H](O)O[C@H](Cl)C(=N)O | 7.3 ± 0.6 |
| C=COC(Cl)C(N)(O)O | 17.5 ± 0.6 |


From C=CC(C#CC)CO

| product | reaction energy (kcal/mol) |
|---|---|
| C=O.CC#C/C=C/C | 15.7 ± 0.3 |
| C=O.CC#C/C=C\C | 15.1 ± 0.3 |
| C=CC=C=CC.C=O | 18.6 ± 0.3 |
| C=C=C1[C@H](C)[C@@H]1CO | 17.7 ± 0.3 |
| CC1=CC(CO)=CC1 | -33.4 ± 0.3 |
| CC#C[C@H]1CO[C@H]1C | 6.4 ± 0.3 |
| C#C.CC=C=CCO | 41.6 ± 0.4 |
| CC#CC1CCOC1 | -8.0 ± 0.3 |
| C=CC1C=C(C)OC1 | -24.6 ± 0.3 |


From CO[C@](CCl)(N=C=O)[C@@H](O)S

| product | reaction energy (kcal/mol) |
|---|---|
| COC(C=S)(CCl)N=C=O.O | 13.7 ± 0.8 |
| COC(C=O)(CCl)N=C=O.S | 13.0 ± 0.8 |